Calculated relative energies of isomers, kcal/mol (gas phase, no zero-point energy; best shapes found)

O=COC(O)CC=S  0.0
O=COC1CCSO1  4.2 ± 0.6
O=CCCSOC=O  9.7 ± 0.6

C=C1C=CSN1  0.0
S/C=C\C1=NC1  23.8 ± 0.4
S=C/C=C1/CN1  27.6 ± 0.4

C/C(=[NH+]/c1ccco1)O[B-](F)(F)F  0.0
C/C(=N/C1=[O+]C=CC1)O[B-](F)(F)F  13.8 ± 0.9
CC(/N=C1\C=CC=[O+]1)O[B-](F)(F)F  57.2 ± 0.9
C/C(=N/c1ccc[oH+]1)O[B-](F)(F)F  57.3 ± 0.9

CN1CCOC1(C)F  0.0
C/N=C(/C)OCCF  17.8 ± 0.6
CN(F)C1(C)CCO1  63.9 ± 0.6

COCC1(C)[SiH2]N(C)N(C)S1  0.0
CO/C=C(/C)[SiH2]N(C)N(C)S  13.4 ± 0.8
CO/C=C(/C)[SiH2][NH+](C)N(C)[S-]  35.2 ± 0.8

CC1=C[C@@H](O[C@@H](C)O)[C@@H](C)C1  0.0
CCC[C@@H](C)C1=CO[C@H](C)O1  10.1 ± 0.5
CCCC(C)=C=COC(C)O  31.4 ± 0.4

CCC(OC)/C(C)=C/N  0.0
CC[C@@H](OC)[C@@H](C)C=N  1.5 ± 0.6
CC[C@@H](OC)[C@H](C)C=N  2.1 ± 0.6

C=C1SC[C@@H](CN)[C@H]1CC  0.0
C=C1S[C@@](C)(CN)[C@@H]1CC  10.9 ± 0.7
CC/C(C(C)=S)=C(\C)CN  13.9 ± 0.7
C=C(CN)C(CC)C(C)=S  15.0 ± 0.7
C=C(S)C(CC)C(=C)CN  19.2 ± 0.7

CC1=NP=C(Cl)C(CO)O1  0.0
C=CO/C(C)=N\PC(=O)Cl  5.5 ± 0.7
CC1=NP[C@@]2(Cl)OC[C@H]2O1  12.8 ± 0.7
C=C1NP[C@@]2(Cl)OC[C@H]2O1  20.7 ± 0.7
C[C@@H]1N=P[C@@]2(Cl)OC[C@H]2O1  24.2 ± 0.7

NC1CN=C(Cl)C1  0.0
C/C(Cl)=N\CC=N  14.6 ± 0.5
C=NC(Cl)CC=N  17.9 ± 0.5
C=N/C(Cl)=C\CN  21.9 ± 0.5
Cl[C@@]12C[C@@H](CN1)N2  25.7 ± 0.5
NC1C=[NH+][C-](Cl)C1  39.1 ± 0.5